Calculated reaction energies (electronic energies, gas phase; reactants and products apart; ±0.6 kcal/mol)

From ClP1CC1.OC1=NC1=S

| product | reaction energy (kcal/mol) |
|---|---|
| CCP(Cl)N1C(=O)C1=S | -38.9 |
| C=C.O/C(N=C=S)=P\Cl | -29.8 |
| ClP1CC1.O=C1NC1=S | -4.0 |
| OC1=NC12SCCP2Cl | -38.3 |

---

From C#N.COC(=O)CNC(C)=O

| product | reaction energy (kcal/mol) |
|---|---|
| CO/C(=C/NC(C)=O)OC=N | 19.9 |

---

From O=C(CC(=O)OCS)OO

| product | reaction energy (kcal/mol) |
|---|---|
| C=S.O=C(O)CC(=O)OO | 18.1 |
| O=C1CC(O)(OCS)OO1 | 9.0 |
| O=C(/C=C(/O)OCS)OO | 22.0 |

---

From FC1(Br)CCS1

| product | reaction energy (kcal/mol) |
|---|---|
| F[C-]1CC[S+]1Br | 28.2 |
| BrC1=CCS1.F | 16.0 |
| C=C.FC(=S)Br | 26.6 |
| FC1(CBr)CS1 | -0.2 |